[4+2] cycloaddition, calculated barrier (gas phase, electronic energies; relative to separate molecules; ±0.04 eV)

(barrier; eV)
C#CC1=NON1.CS/C(S)=C/S → CS[C@]1(S)C=C=C2NON2[C@H]1S: 1.27
C/C(=C\O)CS.C=C(Cl)C(=O)Cl → C[C@]1(CS)CC(Cl)=C(Cl)O[C@@H]1O: 0.88
CC/C=C/C=N.NC1SC=C1Br → CC[C@H]1C=CN[C@@H]2S[C@H](N)[C@]12Br: 1.00
C=CC1C=C1C.C=NC(=O)Cl → CC1=C[C@H]1[C@H]1CN=C(Cl)OC1: 0.88
C=CC1C=C1C.C=NC(=O)Cl → CC1=C[C@H]1[C@H]1CCN=C(Cl)O1: 0.55
C=CCCON.S=C1SC=C1Cl → NOCC[C@H]1C[C@H]2SC(=C2Cl)S1: 1.12